Computed barriers and reaction energies (gas phase, no zero-point energy; products apart; ±0.02 eV)

reactant: O=C1CC(=[S:1])[O:2][CH:3]1[OH:4]
product: O=C(CC([SH:1])=[O:2])[CH:3]=[O:4]
bonds: broken O2–C3, O4–H5; formed S1–H5
barrier: 1.81 eV
reaction energy: 0.07 eV

reactant: O=C1CC(=S)[O:1][CH:2]1[OH:3]
product: O=C(CC(=S)[OH:1])[CH:2]=[O:3]
bonds: broken O1–C2, O3–H4; formed O1–H4
barrier: 2.26 eV
reaction energy: 0.13 eV

reactant: S=C1C[C:2](=[O:1])[CH:3]([OH:4])O1
product: S=C1C[CH:2]([OH:1])[C:3](=[O:4])O1
bonds: broken C3–H5, O4–H6; formed O1–H6, C2–H5
barrier: 2.26 eV
reaction energy: -0.45 eV

reactant: O=C1C(O)OC(=[S:2])[CH2:1]1
product: O=C1C(O)OC([SH:2])=[CH:1]1
bonds: broken C1–H3; formed S2–H3
barrier: 2.43 eV
reaction energy: 0.08 eV

reactant: O=C1C[C:1](=S)[O:2][CH:3]1O
product: O=C(C[CH:1]=S)[C:3](O)=[O:2]
bonds: broken C1–O2, C3–H4; formed C1–H4
barrier: 3.02 eV
reaction energy: -0.08 eV

reactant: OC1OC(=S)[CH2:2]C1=[O:1]
product: OC1OC(=S)[CH:2]=C1[OH:1]
bonds: broken C2–H3; formed O1–H3
barrier: 3.13 eV
reaction energy: 0.00 eV

reactant: C[CH:1]([OH:2])[N:3]=C=[C:4]=C=O
product: C[CH:1]=[O:2].O=C=[CH:4]C#[N:3]
bonds: broken C1–N3, O2–H5; formed C4–H5
barrier: 1.18 eV
reaction energy: -0.16 eV

reactant: O=C=[C:4]=C=[N:3][CH:2](O)[CH3:1]
product: O=C=[CH:4]C#[N:3].O[CH:2]=[CH2:1]
bonds: broken C1–H5, C2–N3; formed C4–H5
barrier: 1.55 eV
reaction energy: 0.25 eV

reactant: C[CH:1]([OH:2])[N:3]=C=C=C=O
product: C[CH:1]=[O:2].O=C=C=C=[NH:3]
bonds: broken C1–N3, O2–H4; formed N3–H4
barrier: 2.06 eV
reaction energy: 0.55 eV

reactant: C[CH:1](N=C=C=[C:3]=O)[OH:2]
product: C/[CH:1]=N\C#C[C:3](=O)[OH:2]
bonds: broken C1–O2; formed O2–C3
barrier: 2.97 eV
reaction energy: -0.11 eV

reactant: C[CH:1](O)N=C=C=[C:2]=O
product: C/[C:1](O)=N/C#C[CH:2]=O
bonds: broken C1–H3; formed C2–H3
barrier: 3.18 eV
reaction energy: 0.08 eV